Computed reactions, easiest found (gas phase, electronic energies; products apart, ions in contact; closed-shell steps only; from a machine-learned potential)

COC(C)CC(=O)ON1CC1
  C1=NC1.COC(C)CC(=O)O   energy change -10.0 ± 0.8 kcal/mol; Ea = 44.8 ± 0.8 kcal/mol
  C=NCOC(=O)CC(C)OC   energy change -42.2 ± 0.8 kcal/mol; Ea = 45.7 ± 0.8 kcal/mol
  C/C=N/OC(=O)CC(C)OC   energy change -22.4 ± 0.8 kcal/mol; Ea = 58.4 ± 2.1 kcal/mol
  COC(C)/C=C(\O)ON1CC1   energy change 22.6 ± 0.8 kcal/mol; Ea = 76.3 ± 0.8 kcal/mol
CC(N(C)C(=O)Br)C(C)(C)N
  Br.CC1N(C)C(=O)NC1(C)C   energy change -9.9 ± 0.8 kcal/mol; Ea = 17.8 ± 0.8 kcal/mol
  CC(N(C)C#[O+])C(C)(C)N.[Br-]   energy change 59.7 ± 2.2 kcal/mol; Ea = 61.8 ± 2.2 kcal/mol
  CC(C)=C(C)N(C)C(=O)Br.N   energy change 12.7 ± 0.8 kcal/mol; Ea = 66.6 ± 0.8 kcal/mol
  CC1[NH+](C)C(=O)CC1(C)N.[Br-]   energy change 6.5 ± 0.8 kcal/mol; Ea = 90.8 ± 0.8 kcal/mol
  C=C(C)N.CCN(C)C(=O)Br   energy change 19.3 ± 0.8 kcal/mol; Ea = 91.5 ± 2.2 kcal/mol
NCc1ncc[nH]1
  NCC1=NCC=N1   energy change 16.1 ± 0.5 kcal/mol; Ea = 53.2 ± 0.5 kcal/mol
  NC=C1NC=CN1   energy change 27.9 ± 0.5 kcal/mol; Ea = 78.0 ± 0.5 kcal/mol
  N/C=C1\N=CCN1   energy change 24.6 ± 0.5 kcal/mol; Ea = 88.8 ± 0.5 kcal/mol
C[C@]1(S)N(N)[C@]1(N)Cl
  C/C(=N/N)C(N)(S)Cl   energy change -15.9 ± 0.6 kcal/mol; Ea = 28.7 ± 0.6 kcal/mol
  CC(=S)C(N)(Cl)NN   energy change -12.2 ± 0.6 kcal/mol; Ea = 33.7 ± 0.6 kcal/mol
  CC(=S)N(N)[C-]([NH3+])Cl   energy change 21.7 ± 0.6 kcal/mol; Ea = 34.8 ± 0.6 kcal/mol
  CC1(S)C(=N)N1N.Cl   energy change 24.2 ± 0.6 kcal/mol; Ea = 36.8 ± 0.6 kcal/mol
C[O+]1[BH2-]CC(C)(NO)C1=O
  C=[O+][BH2-]CC(C)(C=O)NO   energy change 28.4 ± 0.7 kcal/mol; Ea = 63.6 ± 0.7 kcal/mol
C=C1CN=C=C(CC)C1
  C=C1C=N[C]C(CC)C1   energy change 7.9 ± 0.6 kcal/mol; Ea = 51.5 ± 0.6 kcal/mol
  C=C(C)C/C(C#N)=C/C   energy change -45.5 ± 0.6 kcal/mol; Ea = 59.6 ± 2.1 kcal/mol